Isomers by computed energy, kJ/mol (gas phase, no zero-point energy; best shapes found; machine-learned potential, ±2 kJ/mol)

| isomer | energy |
|---|---|
| CNC(=O)C(O)SC | 0 |
| CN(C)C(=O)C(O)S | 32 |
| C/N=C(/O)C(O)SC | 77 |
| CN/C(O)=C(\O)SC | 102 |

| isomer | energy |
|---|---|
| COC/C=C\C(=O)OC | 0 |
| CO/C=C/C=C(\O)OC | 75 |
| COCC=C=C(O)OC | 182 |

| isomer | energy |
|---|---|
| C[C@H]1O[C@@H](F)CC1=S | 0 |
| F[C@H]1C[C@@]2(S)C[C@H]2O1 | 62 |
| C[C@H](F)O[C@@H]1CC1=S | 167 |

| isomer | energy |
|---|---|
| CSN1CCC(=O)C=N1 | 0 |
| CSN1CC=C(O)C=N1 | 46 |
| C=CC(=O)C/N=N/SC | 72 |
| CSN1CCC(O)=C=N1 | 224 |